Computed reactions and their energies (electronic energies, gas phase; reactants and products apart; closed-shell steps only; from a machine-learned potential)

From BrC12CC1=N2.S=NCCl
1. C=NS[N+]1=C(Br)C[C-]1Cl; ΔE -39 ± 2 kcal/mol

---

From CC/C(C)=C(N)\C=C\CO
1. C=C/C(N)=C(/C)CC.C=O; ΔE 20 ± 1 kcal/mol
2. C=C(C)/C(N)=C\C(C)CO; ΔE 0 ± 1 kcal/mol
3. CC/C(C)=C([NH3+])\[C-]=C\CO; ΔE 75 ± 1 kcal/mol
4. CCC(C)C(=N)/C=C/CO; ΔE 0 ± 1 kcal/mol